Reactions found by calculation (gas phase, electronic energies; relative to separate molecules; closed-shell steps only)

reactant: C[C:1]#C/N=C\N[NH2:2]
product: C[CH:1]=C=N/C=[NH+]\[NH-:2]
bonds: broken N2–H3; formed C1–H3
barrier: 158 ± 2 kJ/mol
reaction energy: 44 ± 2 kJ/mol

reactant: C/[CH:1]=C(\C=O)N[CH2:2]C=O
product: C[CH2:1]/C(C=O)=[NH+]\[CH:2]=C/[O-]
bonds: broken C2–H3; formed C1–H3
barrier: 171 ± 3 kJ/mol
reaction energy: 12 ± 3 kJ/mol

reactant: O=CCN/C(C=[O:2])=C/[CH3:1]
product: O=CCN/C(C=[CH2:1])=C/[OH:2]
bonds: broken C1–H3; formed O2–H3
barrier: 176 ± 3 kJ/mol
reaction energy: 57 ± 3 kJ/mol

reactant: C/[CH:1]=C(\C=O)[NH:2]C[CH:3]=[O:4]
product: C[C@@H:1]1C(C=O)=[N:2]C[C@@H:3]1[OH:4]
bonds: broken N2–H5; formed C1–C3, O4–H5
barrier: 261 ± 3 kJ/mol
reaction energy: -46 ± 3 kJ/mol

reactant: C/[CH:1]=C(\C=O)[NH:2]CC=O
product: C[CH2:1]/C(C=O)=[N:2]/CC=O
bonds: broken N2–H3; formed C1–H3
barrier: 303 ± 3 kJ/mol
reaction energy: 23 ± 3 kJ/mol

reactant: C/[CH:1]=[C:2](\C=O)N[CH2:3]C=[O:4]
product: C[C@H:1]1[C@H:2](C=O)N[CH:3]=C[O:4]1
bonds: broken C3–H5; formed C1–O4, C2–H5
barrier: 311 ± 3 kJ/mol
reaction energy: -6 ± 3 kJ/mol

reactant: C/C=C(\C=O)N[CH2:1]C=[O:2]
product: C/C=C(\C=O)N/[CH:1]=C/[OH:2]
bonds: broken C1–H3; formed O2–H3
barrier: 314 ± 3 kJ/mol
reaction energy: 40 ± 3 kJ/mol

reactant: CC(Br)C(O)[OH:1].F[CH:2]1CN[C:3]1=[S:4]
product: C[C@@H](Br)[C@@H](O)[O:1][S:4][C:3]NC[CH2:2]F
bonds: broken O1–H5, C2–C3; formed O1–S4, H5–C2
barrier: 283 ± 4 kJ/mol
reaction energy: 61 ± 4 kJ/mol

reactant: CC(Br)C(O)[OH:1].F[CH:2]1CN[C:3]1=S
product: C[C@H](Br)[C@@H](O)[O:1][C@H:2](F)CN[CH:3]=S
bonds: broken O1–H4, C2–C3; formed O1–C2, H4–C3
barrier: 327 ± 10 kJ/mol
reaction energy: -114 ± 4 kJ/mol

reactant: CC(Br)C(O)[OH:1].F[CH:2]1CN[C:3]1=S
product: C[C@@H](Br)[C@@H](O)[O:1][C@@H:2](F)CN[CH:3]=S
bonds: broken O1–H4, C2–C3; formed O1–C2, H4–C3
barrier: 331 ± 10 kJ/mol
reaction energy: -107 ± 4 kJ/mol

reactant: C=C1CC1=[C:1]=C/N=[C:2](\C)CC
product: C=C1C/C1=[C:1]1/C=N[C:2]1(C)CC
bonds: formed C1–C2
barrier: 146 ± 3 kJ/mol
reaction energy: -33 ± 3 kJ/mol